[1,5] shift of a group, calculated (electronic energies, gas phase; closed-shell steps only; from a machine-learned potential)

reaction energy, barrier in kcal/mol
C=C(N)C(C)=C=C(O)[SiH3]>>C/C(C#CO)=C(\N)C[SiH3]  8.2 ± 0.6  33.7 ± 0.6
C=C/C=N\CP>>C=N/C=C\CP  -4.2 ± 0.4  38.5 ± 0.4
O=C(O)/N=C\C#CF>>O=C=NC=C=C(O)F  -14.5 ± 0.6  42.9 ± 0.6
CC(=O)/C(F)=C\CP>>C=C/C(F)=C(/C)OP  9.2 ± 0.6  44.5 ± 0.6
C=C=C=CCCl>>C=CC#CCCl  -7.7 ± 0.4  52.4 ± 0.4
CN1C=C(Cl)N=C(Cl)C1>>CC1(Cl)CN=CC(Cl)=N1  -9.9 ± 0.7  57.9 ± 0.6
CN/C(O)=C(\C=C=O)CCP>>CC(=O)/C=C(/CCP)C(=N)O  -20.4 ± 0.8  58.5 ± 0.9
C=CCC(Cl)=C=NC(=C)Cl>>C=CCC#C/N=C(\Cl)CCl  2.3 ± 0.7  71.3 ± 2.1
O=C(Cl)C#CC1CC1>>ClC1=C=C=CCCO1  34.6 ± 0.6  72.3 ± 2.1
CC(N)C1=C=CC=CC1>>C[C@H](N)[C@@H]1C=CC#CC1  16.9 ± 0.6  73.0 ± 0.6
C=C(N)C(C)=C=C(O)[SiH3]>>C/C(C#C[SiH3])=C(\N)CO  -8.4 ± 0.6  76.7 ± 0.7
C=C1C=C2NCCC12C>>CCC1=CC2=C1CCN2  35.3 ± 0.6  95.0 ± 2.1